Isomers by computed energy, kcal/mol (gas phase, electronic energies; best shapes found; ±0.6 kcal/mol)

| isomer | energy |
|---|---|
| C=C(F)C1=C(C)CC1=C | 0.0 |
| CC1C=C2CCC(F)=C21 | 6.8 |
| C=CC1C(=C)/C1=C(/C)F | 24.0 |
| C=C(F)[C@]12C(=C)[C@H]1[C@H]2C | 28.0 |
| C=C(F)C1=C(C)C=C1C | 31.3 |
| C=C(F)[C@]12C(C)=C1[C@H]2C | 46.8 |